Isomers by computed energy, kcal/mol (gas phase, no zero-point energy; best shapes found; from a machine-learned potential)

C#C/C(C)=N\SCCC  0.0
CCCC=C=C(C)N=S  15.3 ± 2.1
CC1CC2=S3(=NC23C)C1  16.1 ± 0.6

---

C/C=C/C(=N)F  0.0
C/C=C\C(=N)F  1.4 ± 0.4
CC1C=C(F)N1  26.4 ± 0.4
C[C@@H]1[C@@H]2[C@H](F)N21  40.4 ± 0.4
CC1=[NH+][C-](F)C1  58.4 ± 0.4

---

C=CC1COCS1  0.0
C/C=C/COC=S  1.0 ± 0.5
C/C=C\COC=S  2.4 ± 0.5
C=CC(=C)SCO  6.5 ± 0.5
C[C@@H]1[C@@H]2OCS[C@H]12  9.9 ± 0.5
C=CC([S-])C[O+]=C  71.1 ± 2.1

---

CCC(C(C)=N)C1CCC1  0.0
C=C(N)C(CC)C1CCC1  2.9 ± 0.7
C=C([NH3+])[C-](CC)C1CCC1  68.7 ± 0.7

---

O=C(CO)C(O)C(F)(F)F  0.0
O=C(CO)C(F)C(O)(F)F  0.4 ± 0.7
O/C=C(/O)C(O)C(F)(F)F  11.5 ± 0.7
OC/C(O)=C(\O)C(F)(F)F  11.8 ± 0.7
OC[C@@]1(O)O[C@@H]1C(F)(F)F  17.7 ± 0.7
O[C@@H](C(F)(F)F)[C@]1(O)CO1  19.2 ± 0.7

---

CCCC(C)=N  0.0
C=C(N)CCC  3.8 ± 0.4
CC1(N)CCC1  10.6 ± 0.4
C[C@@H]1C[C@@]1(C)N  15.3 ± 0.4